[R]COP(=O)(O)O: computed barriers against R (electronic energies, gas phase; closed-shell steps only; lowest routes found; ±0.02 eV)

R = trifluoromethyl: O=P(O)(O)OCC(F)(F)F → OP1(O)(O)OC1C(F)(F)F

R,barrier / eV,reaction energy / eV
trifluoromethyl,2.42,1.93
difluoromethyl,2.48,1.86
vinyl,2.51,1.82
chloro,2.55,1.79
dihydroxyboryl,2.66,1.85
fluoromethyl,2.72,1.94
dimethylphosphino,2.74,1.83
trifluoromethoxy,2.76,1.84
fluoro,2.80,1.93
H,2.90,1.98
ethyl,2.95,1.89
cyanomethyl,2.96,1.98
methyl,2.97,1.96